Loss of hydrogen fluoride, calculated (gas phase, no zero-point energy; products apart; closed-shell steps only; ±0.7 kcal/mol)

(reaction energy; kcal/mol)
C[C@](F)(S)[C@@](C)(F)Br → C=C(S)C(C)(F)Br.F: 13.4
C/C=C1/C[C@H](F)[C@@]1(C)CC → C/C=C1/C=CC1(C)CC.F: 16.4
CC(N)(F)C1=CC1 → CC(=N)C1=CC1.F: 12.4
C=C(C)[C@](C)(CF)[C@@](C)(F)S → C=C(C)C(C)(CF)C(=C)S.F: 13.1
CC(C)C#CC(F)(F)CO → CC(C)C#C/C(F)=C/O.F: 13.2
C/C(=C(\C)[C@H](C)F)[C@H](C)O → C/C=C(C)/C(C)=C(/C)O.F: 5.9
C/C(F)=C(/F)C1CN1 → C=C=C(F)C1CN1.F: 27.6